Isomers, calculated energies in eV (gas phase, no zero-point energy; best shapes found; ±0.03 eV)

| isomer | energy |
|---|---|
| NC(=C=CCl)C/N=C/O | 0.00 |
| C=N[C@@H](O)[C@@H](Cl)C#CN | 0.69 |
| C=[NH+][C@@H](O)[C@@H](Cl)C#C[NH-] | 2.41 |